Computed reactant, transition state and product (gas phase, no zero-point energy; ±0.03 eV)

C=CC(C)(CC=N)C(=C)C → C=C[C@]1(C)C[C@H](N)CC1=C

Reactant (Å):
C -1.827 -1.677 1.086
C -0.668 -1.066 0.841
C -0.345 -0.199 -0.355
C -1.447 -0.288 -1.408
C 0.962 -0.754 -0.988
C 2.174 -0.581 -0.130
N 2.779 -1.583 0.373
C -0.115 1.259 0.069
C -0.032 2.239 -0.836
C 0.061 1.561 1.529
H -1.944 -2.296 1.963
H -2.682 -1.586 0.432
H 0.145 -1.218 1.542
H -1.168 0.258 -2.306
H -2.379 0.134 -1.036
H -1.618 -1.328 -1.687
H 1.125 -0.217 -1.926
H 0.838 -1.815 -1.203
H 2.504 0.449 0.035
H 3.580 -1.272 0.921
H 0.158 3.258 -0.528
H -0.147 2.064 -1.896
H 0.909 1.015 1.950
H 0.231 2.625 1.681
H -0.818 1.260 2.099

Transition state (Å), 1.78 eV above it:
C -2.113 -1.863 0.821
C -0.927 -1.266 0.720
C -0.516 -0.262 -0.326
C -1.587 -0.078 -1.396
C 0.839 -0.739 -0.964
C 1.971 0.098 -0.406
N 2.299 -0.100 0.872
C -0.099 1.086 0.285
C 0.665 1.858 -0.567
C 0.123 1.163 1.674
H -2.295 -2.593 1.595
H -2.929 -1.650 0.145
H -0.148 -1.538 1.423
H -1.257 0.637 -2.146
H -2.513 0.297 -0.961
H -1.796 -1.025 -1.894
H 0.792 -0.607 -2.046
H 1.016 -1.796 -0.759
H 2.694 0.536 -1.084
H 3.128 0.433 1.119
H 1.163 2.742 -0.190
H 0.542 1.801 -1.640
H 1.295 0.408 1.541
H 0.423 2.128 2.069
H -0.496 0.572 2.337

Product (Å), at -0.62 eV:
C -2.018 -1.933 0.936
C -0.850 -1.307 0.802
C -0.486 -0.298 -0.252
C -1.617 -0.075 -1.255
C 0.821 -0.719 -0.994
C 1.905 0.301 -0.618
N 2.653 -0.171 0.546
C -0.104 1.039 0.381
C 1.087 1.575 -0.358
C -0.682 1.577 1.454
H -2.171 -2.647 1.733
H -2.846 -1.759 0.264
H -0.059 -1.530 1.512
H -1.326 0.686 -1.979
H -2.524 0.264 -0.756
H -1.836 -0.994 -1.799
H 0.645 -0.696 -2.070
H 1.138 -1.726 -0.731
H 2.618 0.434 -1.431
H 3.345 0.521 0.810
H 1.634 2.336 0.199
H 0.772 2.010 -1.312
H 2.029 -0.253 1.342
H -0.348 2.527 1.849
H -1.504 1.082 1.954

Bond lengths, start to saddle to product (Å; atoms in order): C10–H23 1.09, 1.40, 3.27; C6–C9 3.65, 2.20, 1.54; N7–H23 3.57, 1.31, 1.01


CC(=O)/[O+]=C(C)/C=C/[SiH3] → C=C(O)/[O+]=C(C)/C=C/[SiH3] ([1,3] hydrogen shift)

Reactant (Å):
C -1.592 0.678 -1.422
C -0.419 0.697 -0.750
C -0.077 -0.245 0.279
O 1.069 -0.017 0.811
C -0.940 -1.370 0.703
Si -2.074 1.972 -2.715
H -2.300 -0.114 -1.200
H 0.325 1.464 -0.930
H -1.475 -1.075 1.606
H -1.655 -1.619 -0.071
H -0.347 -2.245 0.956
H -0.958 2.923 -2.802
H -3.313 2.596 -2.235
H -2.290 1.242 -3.973
C 3.052 -0.775 1.949
C 1.577 -0.730 2.043
O 0.805 -1.072 2.853
H 3.434 0.240 1.853
H 3.446 -1.249 2.840
H 3.342 -1.329 1.058

Transition state (Å), 3.57 eV above it:
C -1.629 0.829 -1.356
C -0.431 0.826 -0.723
C -0.029 -0.194 0.190
O 1.161 0.005 0.669
C -0.808 -1.380 0.579
Si -2.187 2.205 -2.530
H -2.307 0.001 -1.175
H 0.287 1.624 -0.868
H -1.082 -1.281 1.633
H -1.694 -1.494 -0.031
H -0.184 -2.270 0.506
H -1.102 3.195 -2.566
H -3.432 2.745 -1.967
H -2.413 1.562 -3.833
C 3.110 -0.972 1.754
C 1.745 -0.775 1.674
O 1.046 -1.168 2.656
H 3.828 -0.342 1.255
H 2.332 -1.143 3.021
H 3.398 -1.998 1.966

Product (Å), at +0.83 eV:
C -1.573 0.905 -1.264
C -0.386 0.944 -0.617
C 0.092 -0.127 0.204
O 1.229 0.127 0.754
C -0.590 -1.416 0.432
Si -2.229 2.332 -2.319
H -2.182 0.011 -1.168
H 0.262 1.809 -0.669
H -1.103 -1.367 1.394
H -1.309 -1.626 -0.349
H 0.147 -2.215 0.492
H -1.186 3.366 -2.328
H -3.471 2.788 -1.678
H -2.485 1.774 -3.654
C 3.007 -1.302 1.348
C 1.832 -0.784 1.653
O 1.045 -0.897 2.729
H 3.488 -1.038 0.421
H 1.520 -1.340 3.440
H 3.499 -1.973 2.032

Bond lengths, start to saddle to product (Å; atoms in order): C15–H19 1.08, 1.50, 2.57; O17–H19 2.65, 1.34, 0.96


BC(C)C(O)=C=C=C → BC(=C)C1=C(O)C1C

Reactant (Å):
B -0.661 0.229 -1.157
C 0.075 -1.055 -0.562
C 1.446 -1.352 -1.176
C 0.175 -0.662 0.879
O 0.725 -1.492 1.801
C -0.294 0.536 1.209
C -0.812 1.695 1.228
C -1.344 2.900 1.292
H -0.005 1.104 -1.629
H -1.847 0.269 -1.227
H -0.562 -1.944 -0.627
H 1.343 -1.595 -2.233
H 2.097 -0.484 -1.090
H 1.945 -2.199 -0.699
H 1.021 -2.287 1.349
H -1.403 3.428 2.232
H -1.730 3.377 0.403

Transition state (Å), 0.80 eV above it:
B -0.814 0.653 -0.965
C 0.123 -1.036 -0.276
C 1.392 -1.135 -1.094
C 0.258 -0.817 1.162
O 0.734 -1.472 2.228
C -0.262 0.333 0.879
C -0.871 1.486 0.379
C -1.254 2.636 0.936
H 0.027 0.965 -1.748
H -1.836 0.148 -1.319
H -0.680 -1.710 -0.556
H 1.167 -1.123 -2.158
H 2.051 -0.298 -0.874
H 1.925 -2.061 -0.864
H 1.039 -2.336 1.940
H -1.117 2.834 1.990
H -1.718 3.404 0.334

Product (Å), at +0.20 eV:
B -1.367 1.282 -1.529
C 0.505 -1.279 -0.061
C 1.777 -1.165 -0.874
C 0.393 -0.727 1.307
O 0.760 -0.867 2.588
C -0.243 -0.028 0.418
C -1.052 1.084 -0.034
C -1.560 1.971 0.857
H -0.952 0.528 -2.352
H -2.040 2.211 -1.853
H -0.096 -2.156 -0.310
H 1.547 -1.068 -1.935
H 2.347 -0.288 -0.567
H 2.411 -2.045 -0.754
H 1.293 -1.662 2.664
H -1.387 1.886 1.922
H -2.167 2.796 0.511

Changing bonds at start, saddle and product (Å; atoms numbered as listed): B1–C2 1.59, 2.05, 3.50; B1–C7 2.80, 1.58, 1.54; C2–C6 2.41, 1.83, 1.54